Reactions found by calculation (gas phase, electronic energies; products apart; closed-shell steps only)

N#CC(Cl)(Br)/N=[C:1]1/C=N[C][S:2]1>>N#CC(Cl)(Br)N=[C:1]=CN=C=[S:2]
broken C1-S2
ΔE -146 ± 9 kJ/mol, barrier 32 ± 9 kJ/mol

CC(C[SiH3:3])O[C:1](CCl)=[O:2]>>C[C@@H]1C[SiH2:3][O:2][C@@H:1](CCl)O1
broken Si3-H4; formed C1-H4, O2-Si3
ΔE -92 ± 3 kJ/mol, barrier 174 ± 3 kJ/mol

C[CH:3]([O:2]C(CCl)=[O:1])[CH2:4][SiH3]>>C/[CH:3]=[CH:4]/[SiH3].ClCC([OH:1])=[O:2]
broken O2-C3, C4-H5; formed O1-H5
ΔE 70 ± 3 kJ/mol, barrier 186 ± 3 kJ/mol

[SiH3]C[CH:3]([O:2]C(CCl)=[O:1])[CH3:4]>>ClCC([OH:1])=[O:2].[SiH3]C[CH:3]=[CH2:4]
broken O2-C3, C4-H5; formed O1-H5
ΔE 78 ± 3 kJ/mol, barrier 207 ± 3 kJ/mol

C[CH:2]([O:1]C(=O)CCl)[CH2:3][SiH3]>>C/[CH:2]=[CH:3]\[SiH3].O=C(CCl)[OH:1]
broken O1-C2, C3-H4; formed O1-H4
ΔE 77 ± 3 kJ/mol, barrier 264 ± 3 kJ/mol

CC(C[SiH3])OC([CH2:1]Cl)=[O:2]>>CC(C[SiH3])O/C(=[CH:1]\Cl)[OH:2]
broken C1-H3; formed O2-H3
ΔE 111 ± 3 kJ/mol, barrier 291 ± 3 kJ/mol

CC(C[SiH3:3])[O:2][C:1](=O)CCl>>CC(C[SiH2:3][C:1](=O)CCl)[OH:2]
broken C1-O2, Si3-H4; formed C1-Si3, O2-H4
ΔE 44 ± 3 kJ/mol, barrier 347 ± 3 kJ/mol

CC[C@]1(CO)CC[CH2:1][C@H:2](C)[O:3]1>>CCC(CO)(CC/[CH:1]=[CH:2]/C)[OH:3]
broken C1-H4, C2-O3; formed O3-H4
ΔE 58 ± 2 kJ/mol, barrier 342 ± 2 kJ/mol

CC[C@@:1]1([CH2:2]O)O[C@@H](C)CC[CH2:3]1>>CC/[C:1](OC(C)CC[CH3:3])=[CH:2]\O
broken C1-C3, C2-H4; formed C3-H4
ΔE 90 ± 2 kJ/mol, barrier 499 ± 2 kJ/mol